Computed barriers for different R in [R]C(=C)C with silane (addition) (electronic energies, gas phase; relative to separate molecules; closed-shell steps only; lowest routes found; machine-learned potential, ±0.5 kcal/mol)

R = 4-fluorophenyl: C=C(C)c1ccc(F)cc1.[SiH4] → CC(C[SiH3])c1ccc(F)cc1

| R | barrier relative to R = H (kcal/mol) | reaction energy (kcal/mol) |
|---|---|---|
| H | 0.0 | -30.1 |
| 4-fluorophenyl | 8.1 | -27.4 |
| vinyl | -0.8 | -24.6 |
| dimethylamino | -8.4 | -23.2 |
| isopropenyl | 10.7 | -24.3 |
| aminomethyl | 0.5 | -29.0 |
| 2-hydroxyethyl | 9.7 | -25.3 |
(R = H: 49.4 kcal/mol)